Computed barriers and reaction energies (gas phase, no zero-point energy; relative to separate molecules; products apart, ions in contact; closed-shell steps only; machine-learned potential)

C=C(OC)[CH:3]=[CH2:4].N#C/[CH:1]=C/[SH:2] → C=C(OC)[CH2:3][CH2:4][CH:1](C#N)C=[S:2] (addition): broken S2-H5; formed C1-C4, H5-C3; energy change -0.86 ± 0.03 eV, barrier 1.10 ± 0.03 eV

C=C(OC)[CH:3]=[CH2:4].S/[CH:1]=C/C#[N:2] → C=C(OC)[C@H:3]1[C@H:1](S)C=C=[N:2][CH2:4]1 ([4+2] cycloaddition): formed C1-C3, N2-C4; energy change 0.83 ± 0.03 eV, barrier 1.93 ± 0.03 eV

C=C[C:4](OC)=[CH2:3].S/[CH:1]=C/C#[N:2] → C=C[C@@:4]1(OC)[C@H:1](S)C=C=[N:2][CH2:3]1 ([4+2] cycloaddition): formed C1-C4, N2-C3; energy change 1.27 ± 0.03 eV, barrier 2.28 ± 0.03 eV

C=C[C:3](OC)=[CH2:2].N#C/C=C/[SH:1] → C=C[CH:3](OC)[CH2:2][S:1]/C=C/C#N (addition): broken S1-H4; formed S1-C2, H4-C3; energy change -0.68 ± 0.03 eV, barrier 2.65 ± 0.03 eV

CN(C)[CH:4]=[CH2:3].CS/[CH:1]=[CH:2]/C#N → CS[C@H:1]1[C@H:2](C#N)[CH2:3][C@H:4]1N(C)C ([2+2] cycloaddition): formed C1-C4, C2-C3; energy change -0.76 ± 0.03 eV, barrier 1.68 ± 0.09 eV

C=[CH:3]N(C)C.CS/[CH:1]=C/C#[N:2] → C=[C:3](N(C)C)[CH:1](C=C=[NH:2])SC (addition): broken C3-H4; formed C1-C3, N2-H4; energy change 0.21 ± 0.03 eV, barrier 3.08 ± 0.03 eV

C=CN(C)[CH3:3].CS/[CH:1]=C/C#[N:2] → C=CN(C)[CH2:3][CH:1](C=C=[NH:2])SC (addition): broken C3-H4; formed C1-C3, N2-H4; energy change 0.18 ± 0.03 eV, barrier 3.22 ± 0.09 eV

CC(C)/[CH:1]=C\C#[N:2].CN(C)[CH:4]=[CH2:3] → CC(C)[C@@H:1]1C=C=[N:2][CH2:3][C@H:4]1N(C)C ([4+2] cycloaddition): formed C1-C4, N2-C3; energy change 1.08 ± 0.04 eV, barrier 2.15 ± 0.04 eV

CC(/C=[CH:1]\C#N)=[O:2].CN(C)[CH:4]=[CH2:3] → CC1=C[C@H:1](C#N)[CH2:3][C@@H:4](N(C)C)[O:2]1 ([4+2] cycloaddition): formed C1-C3, O2-C4; energy change -1.30 ± 0.04 eV, barrier 0.66 ± 0.04 eV

C=C[N:3](C)[CH3:4].FC(F)(F)O/[CH:1]=C/C#[N:2] → C=C[N+:3](C)([CH:1](C=C=[NH:2])OC(F)(F)F)[CH2-:4] (addition): broken C4-H5; formed C1-N3, N2-H5; energy change 3.02 ± 0.04 eV, barrier 3.42 ± 0.04 eV

C=CN(C)[CH3:3].FC(F)(F)O/C=C/[C:1]#[N:2] → C=CN(C)[CH2:3][C:1](/C=C/OC(F)(F)F)=[NH:2] (addition): broken C3-H4; formed C1-C3, N2-H4; energy change -0.46 ± 0.04 eV, barrier 4.10 ± 0.04 eV

CC(=[O:3])[OH:4].[SiH3]/C=C/[C:1]#[N:2] → CC([O:3][C:1](/C=C/[SiH3])=[NH:2])=[O:4] (addition): broken O4-H5; formed C1-O3, N2-H5; energy change -0.09 ± 0.03 eV, barrier 0.96 ± 0.03 eV

CC(=[O:3])[OH:4].N#C/[CH:2]=[CH:1]/[SiH3] → CC([O:3][CH:1]([SiH3])[CH2:2]C#N)=[O:4] (addition): broken O4-H5; formed C1-O3, C2-H5; energy change -0.48 ± 0.03 eV, barrier 1.51 ± 0.03 eV

CC(=[O:3])[OH:4].N#C/[CH:2]=[CH:1]/[SiH3] → CC([O:3][CH:2](C#N)[CH2:1][SiH3])=[O:4] (addition): broken O4-H5; formed C1-H5, C2-O3; energy change -0.47 ± 0.03 eV, barrier 1.61 ± 0.03 eV

CC(=O)[OH:2].N#C/C=C/[SiH3:1] → CC(=O)[O:2][SiH2:1]/C=C/C#N.[H:3][H:4] (exchange): broken Si1-H3, O2-H4; formed Si1-O2, H3-H4; energy change -0.75 ± 0.03 eV, barrier 1.99 ± 0.03 eV

N#C/[CH:2]=[CH:1]/[SiH3].OC([CH3:3])=[O:4] → N#C[CH:2]([CH2:1][SiH3])[O:4]C(O)=[CH2:3] (addition): broken C3-H5; formed C1-H5, C2-O4; energy change 0.73 ± 0.03 eV, barrier 2.14 ± 0.03 eV

N#C/[CH:2]=[CH:1]/[SiH3].OC([CH3:3])=[O:4] → N#C[CH2:2][CH:1]([SiH3])[O:4]C(O)=[CH2:3] (addition): broken C3-H5; formed C1-O4, C2-H5; energy change 0.74 ± 0.03 eV, barrier 2.17 ± 0.03 eV

CC(=[O:3])[OH:4].FC(F)(F)O/C=C/[C:1]#[N:2] → CC([O:3][C:1](/C=C/OC(F)(F)F)=[NH:2])=[O:4] (addition): broken O4-H5; formed C1-O3, N2-H5; energy change -0.15 ± 0.04 eV, barrier 0.95 ± 0.04 eV

C[C:3](O)=[O:4].FC(F)(F)O/[CH:1]=C/C#[N:2] → C[C@:3]1(O)[N:2]=C=C[C@H:1](OC(F)(F)F)[O:4]1 ([4+2] cycloaddition): formed C1-O4, N2-C3; energy change 2.02 ± 0.04 eV, barrier 2.31 ± 0.04 eV

CC(=O)[OH:3].N#C/[CH:2]=[CH:1]/OC(F)(F)F → CC(=O)[O:3][CH:2](C#N)[CH2:1]OC(F)(F)F (addition): broken O3-H4; formed C1-H4, C2-O3; energy change -0.41 ± 0.04 eV, barrier 2.94 ± 0.04 eV

CC(=O)[NH:2]/C=[CH:1]\C#N.C[C:3](O)=[O:4] → CC(=O)/[N:2]=C/[C@@H:1](C#N)[O:4][C@@H:3](C)O (addition): broken N2-H5; formed C1-O4, H5-C3; energy change 1.35 ± 0.04 eV, barrier 3.43 ± 0.04 eV

CC(=[O:3])[OH:4].C[Si](C)(C)/[CH:1]=[CH:2]/C#N → CC([O:3][CH:2](C#N)[CH2:1][Si](C)(C)C)=[O:4] (addition): broken O4-H5; formed C1-H5, C2-O3; energy change -0.47 ± 0.04 eV, barrier 1.58 ± 0.04 eV

C[C:3](=O)[OH:4].C[Si:2](C)(C)/[CH:1]=C/C#N → C[C:3](=O)/[CH:1]=C/C#N.C[Si:2](C)(C)[OH:4] (exchange): broken C1-Si2, C3-O4; formed C1-C3, Si2-O4; energy change -0.60 ± 0.04 eV, barrier 2.60 ± 0.04 eV

CC(=[O:3])[OH:4].N#C/[CH:1]=C/[OH:2] → CC([OH:3])=[O:4].N#C[CH2:1]C=[O:2] (exchange): broken O2-H5, O4-H6; formed C1-H6, H5-O3; energy change -0.13 ± 0.03 eV, barrier 0.48 ± 0.03 eV

CC(=[O:3])[OH:4].O/C=C/[C:1]#[N:2] → CC([O:3][C:1](/C=C/O)=[NH:2])=[O:4] (addition): broken O4-H5; formed C1-O3, N2-H5; energy change -0.09 ± 0.03 eV, barrier 0.97 ± 0.03 eV

CC(=[O:3])[OH:4].N#C/[CH:1]=[CH:2]/O → CC([O:3][CH:2](O)[CH2:1]C#N)=[O:4] (addition): broken O4-H5; formed C1-H5, C2-O3; energy change -0.82 ± 0.03 eV, barrier 1.26 ± 0.03 eV

O/C=C/[C:1]#[N:2].OC([CH3:3])=[O:4] → O/C=C/[C:1](=[NH:2])[O:4]C(O)=[CH2:3] (addition): broken C3-H5; formed C1-O4, N2-H5; energy change 0.82 ± 0.03 eV, barrier 2.00 ± 0.03 eV

N#C/[CH:2]=[CH:1]/O.OC([CH3:3])=[O:4] → N#C[CH2:2][CH:1](O)[O:4]C(O)=[CH2:3] (addition): broken C3-H5; formed C1-O4, C2-H5; energy change 0.52 ± 0.03 eV, barrier 2.04 ± 0.03 eV

O/[CH:1]=C/C#[N:2].O=C(O)[CH3:3] → O=C(O)[CH2:3][CH:1](O)C=C=[NH:2] (addition): broken C3-H4; formed C1-C3, N2-H4; energy change 0.23 ± 0.03 eV, barrier 3.38 ± 0.03 eV

N#C/[CH:1]=[CH:2]/C#N.OC([CH3:3])=[O:4] → N#C[CH2:1][CH:2](C#N)[O:4]C(O)=[CH2:3] (addition): broken C3-H5; formed C1-H5, C2-O4; energy change 0.78 ± 0.03 eV, barrier 2.26 ± 0.03 eV

C[C:3](O)=[O:4].N#C/C=[CH:1]/C#[N:2] → C[C:3](O)([N:2]=C=[C:1]=CC#N)[OH:4] (addition): broken C1-H5; formed N2-C3, H5-O4; energy change 1.78 ± 0.03 eV, barrier 2.35 ± 0.03 eV

CC(=O)[OH:3].N#C/[CH:1]=[CH:2]/C#N → CC(=O)[O:3][CH:2](C#N)[CH2:1]C#N (addition): broken O3-H4; formed C1-H4, C2-O3; energy change -0.47 ± 0.03 eV, barrier 2.74 ± 0.03 eV

N#C/C=C/C#[N:1].O=C(O)[CH3:2] → N#C/C=C/C#[NH+:1].[O-]C(O)=[CH2:2] (hydrogen transfer between molecules): broken C2-H3; formed N1-H3; energy change 2.85 ± 0.09 eV, barrier 3.12 ± 0.09 eV

C[C:2]#C/C=[CH:1]/C#N.C[C:3](O)=[O:4] → C[C:2]1=C=C[C@H:1](C#N)[C@@:3](C)(O)[O:4]1 ([4+2] cycloaddition): formed C1-C3, C2-O4; energy change 0.82 ± 0.03 eV, barrier 2.06 ± 0.03 eV